Isomers by computed energy, kcal/mol (electronic energies, gas phase; best shapes found; machine-learned potential, ±0.7 kcal/mol)

CCN(C=O)CNC=S < CCN1CNC(=S)OC1 < CCN(CO)CN=C=S < CCN1CN=C(S)OC1 < CC[NH+]1CN=C([S-])OC1
0, 8, 16, 19, 46